Calculated reaction energies (electronic energies, gas phase; reactants and products apart; from a machine-learned potential, ±0.8 kcal/mol)

Reactions of CC(=O)O/C=C/N(C)C.CO

| product | reaction energy (kcal/mol) | kind |
|---|---|---|
| CN(C)/C=C/O.COC(C)=O | -2.0 |  |
| COC(CN(C)C)OC(C)=O | -20.7 | addition |
| CN(C)/C=C/OC(C)(O)CO | -1.4 | addition |

Reactions of BC.O=C=CC=O

| product | reaction energy (kcal/mol) | kind |
|---|---|---|
| BC(C=O)C(C)=O | -21.5 |  |

Reactions of C#CCC=C=O.c1cc[nH]c1

| product | reaction energy (kcal/mol) | kind |
|---|---|---|
| O=C=CCC1=C[C@@H]2C=C[C@H]1N2 | -6.3 | [4+2] cycloaddition |
| C#CC/C=C(\O)n1cccc1 | -18.1 | addition |
| C#C/C=C\C(=O)C1CC=CN1 | -7.9 | addition |
| C#CCCC(=O)C1C=CC=N1 | -16.0 | addition |
| C=C(CC=C=O)C1C=CN=C1 | -21.0 | addition |
| O=C1[C@@H]2CC2=C[C@@H]2NC=C[C@H]12 | -9.6 |  |
| O=C=CCC#CC1C=CCN1 | +4.4 | addition |
| C=C(CC=C=O)n1cccc1 | -36.1 | addition |
| C#C[C@@H](C=C=O)[C@@H]1C=CCN1 | +3.8 | addition |